Loss of carbon dioxide: 10 computed examples (gas phase, electronic energies; products apart; closed-shell steps only; ±0.5 kcal/mol)

reaction energy, barrier in kcal/mol
O=CPSC(=O)O>>O=C=O.O=CPS  -6  43
C=COC(C=C)C(=O)O>>C=CO/C=C/C.O=C=O  -10  44
C=COC(/C=C/C)C(=O)O>>C=CO/C=C\CC.O=C=O  -7  46
C=COC/C=C/CC(=O)O>>C=CCCOC=C.O=C=O  -5  49
C=COC(/C=C\F)C(=O)O>>C=CO/C=C/CF.O=C=O  -11  49
C=COC(/C=C/O)C(=O)O>>C=CO/C=C/CO.O=C=O  -4  53
C=COC(/C=C/C(N)=O)C(=O)O>>C=COC/C=C/C(N)=O.O=C=O  -7  76
C=COC(/C=C/CC)CC(=O)O>>C=COC(C)/C=C/CC.O=C=O  -5  76
CC(S)C(C)(C)C(=O)O>>CC(C)C(C)S.O=C=O  -4  76
C=COC(/C=C/OC(F)(F)F)C(=O)O>>C=COC/C=C/OC(F)(F)F.O=C=O  -8  78